Computed reactions and barriers (electronic energies, gas phase; relative to separate molecules; machine-learned potential, ±0.9 kcal/mol)

CC(N)(N=O)[OH:1].OC1(F)S[C:3]1=[O:2] → C[C@@](N)(N=O)[O:1][C@:3]1([OH:2])S[C@@]1(O)F (addition): broken O1–H4; formed O1–C3, H4–O2; ΔE -11.4 kcal/mol, barrier 44.0 kcal/mol